Computed reactions, easiest found (electronic energies, gas phase; reactants and products apart; ±1 kcal/mol)

**CNC.NC(=O)CCc1ccccc1**

| product | reaction energy (kcal/mol) | barrier (kcal/mol) |
|---|---|---|
| CN(C)C(=O)CCc1ccccc1.N | -4 | 46 |